Calculated barriers (gas phase, electronic energies; closed-shell steps only)

Start: CC1=C(Cl)C(C)C(F)=C1Cl

| product | barrier (kJ/mol) | kind |
|---|---|---|
| CC1=C(F)C(Cl)=C(C)C1Cl | 151 ± 3 | [1,5] hydrogen shift |
| CC1=C(Cl)C(F)C(C)=C1Cl | 154 ± 3 | [1,5] hydrogen shift |
| CC1=C(Cl)C(C)(F)C=C1Cl | 208 ± 3 | [1,5] shift of a group |
| CC1=C(Cl)C(F)=CC1(C)Cl | 218 ± 3 | [1,5] shift of a group |

Start: C=C(P)SC#CC(C)=O

| product | barrier (kJ/mol) | kind |
|---|---|---|
| C=C1PC(C(C)=O)[C]S1 | 131 ± 3 |  |
| C=C=P.CC(=O)C=C=S | 147 ± 3 |  |
| C=C1POC(C)=C=CS1 | 229 ± 3 |  |
| CC1C#CSC(=P)CO1 | 254 ± 3 |  |
| CC(=O)C#CSC(C)=P | 265 ± 3 | [1,3] hydrogen shift |
| C=C(P)C(=C=S)C(C)=O | 281 ± 3 | [1,3] shift of a group |
| C=C=P.CC(=O)C#CS | 286 ± 3 |  |
| C=C(P)OC(C)=C=C=S | 309 ± 3 | [1,5] shift of a group |

Start: NC(O)(C=O)C(O)=S

| product | barrier (kJ/mol) | kind |
|---|---|---|
| [NH2+]=C(O)C(O)C(=O)[S-] | 110 ± 2 |  |
| NC(O)(C=O)C(=O)S | 135 ± 2 | [1,3] hydrogen shift |
| N.O=CC(=O)C(O)=S | 163 ± 2 | loss of ammonia |

Start: COC(=C[SiH3])OC

| product | barrier (kJ/mol) | kind |
|---|---|---|
| COC(=O)C(C)[SiH3] | 236 ± 9 | [1,3] shift of a group |
| CO/C(C[SiH2-])=[O+]/C | 317 ± 9 | [1,2] hydrogen shift |
| COC1=C[SiH2]CO1.[H][H] | 321 ± 2 | loss of hydrogen |
| CO.COC#C[SiH3] | 335 ± 2 | loss of methanol |